Calculated relative energies of isomers, kcal/mol (electronic energies, gas phase; best shapes found; machine-learned potential)

C=CO[SiH2]SCC < CCS/C=C/[SiH2]O < CCS/C=C\[SiH2]O < CCSCC1O[SiH2]1 < CCSC/C=[O+]\[SiH2-]
0.0, 4.5 ± 0.5, 5.3 ± 0.5, 38.9 ± 0.5, 70.7 ± 2.1

C/C=C(O)/C=N/C < CC1C(=O)CN1C < CC1C(O)=CN1C < C[C@@H]1[C@H]2O[C@H]2N1C < C[C@@H]1[C@@H]2O[C@@H]2N1C < CC1=[N+](C)[CH-]C1O
0.0, 9.7 ± 0.5, 27.2 ± 0.5, 36.5 ± 0.5, 37.6 ± 0.5, 58.9 ± 0.5

CC(=O)NC(C(=O)O)[Si](C)(C)C < CO/C=N/C(C(=O)O)[Si](C)(C)C < C[Si](C)(C)C(/N=C/CO)C(=O)O < C[Si](C)(C)[C@@H](N[C@H]1CO1)C(=O)O
0.0, 29.9 ± 0.8, 30.0 ± 0.8, 45.8 ± 0.8

CCCN(C)C(=O)F < CN1CCCC1(O)F < CNCCCC(=O)F
0.0, 9.3 ± 0.6, 9.9 ± 0.6

O=C[C@@H](Br)[C@H]1O[BH2-]/C(=[NH+]/O)O1 < O=C/C(Br)=C/O[BH2-]/C(O)=[NH+]/O < O=C([BH2-][OH+]C1OC=C1Br)NO
0.0, 0.1 ± 0.8, 37.5 ± 0.8

C[C@@H]1CNC(=O)C[C@H]1CO < C[C@@H]1COC(=N)C[C@H]1CO < C[C@H](CO)[C@H](CO)CC#N < C[C@H](COC#N)[C@@H](C)CO < C=C(N)OCC(C)/C=C\O
0.0, 18.6 ± 0.7, 24.5 ± 0.7, 39.5 ± 0.7, 42.7 ± 0.7

O=C/C=C(/Cl)C#CBr < ClC1=C=C(Br)OC=C1 < ClC1=CC(Br)OC#C1 < Cl[C@@]12C3=C(Br)O[C@@H]1[C@H]32
0.0, 10.9 ± 0.6, 47.4 ± 0.6, 65.9 ± 0.6

CC1=C(S)SSC1 < CC1=CSSC1S < C[C@@H]1C(=S)S[C@H]1S < C[C@@H]1C(=S)S[C@@H]1S < CC(C=S)=C(S)S < CC(C=S)C(=S)S < CC1=C(S)SC1S < CC1=CSC1(S)S
0.0, 0.5 ± 0.5, 6.8 ± 0.5, 7.9 ± 0.5, 14.4 ± 0.5, 14.6 ± 0.5, 18.0 ± 0.5, 22.4 ± 0.5

CC/N=C(/CO)C(C)OC < CCN/C(=C/O)C(C)OC < CCN[C@@]1([C@@H](C)OC)CO1
0.0, 3.5 ± 0.7, 15.1 ± 0.7

NC1C=CCC=C1O < NC1=C(O)[C@@H]2C[C@@H]2C1 < O[C@@]12CCC=C[C@@H]1N2 < OC1=CCC[C@@H]2N[C@H]12 < N[C@@H]1[C@@H]2C=CC[C@]12O < N[C@@H]1[C@@H]2CC=C[C@]12O < N=C/C=C\C/C=C/O < NC/C=C\CC=C=O
0.0, 11.1 ± 0.6, 13.2 ± 0.6, 17.1 ± 0.6, 19.3 ± 0.6, 19.4 ± 0.6, 22.9 ± 0.6, 23.4 ± 0.6